Computed activation energies (gas phase, electronic energies; relative to separate molecules; machine-learned potential, ±3 kJ/mol)

**C/C(O)=C1/CP1.C=C=C=C(N)O**

| product | barrier (kJ/mol) |
|---|---|
| CC#CC(=N)O.CC(=O)C1CP1 | 98 |
| C[C@]1(O)[C@]2(CC#C[C@]1(N)O)CP2 | 126 |
| C[C@]1(O)CC#C[C@@](N)(O)[C@@]12CP2 | 137 |

---

**C=C=COC(N)(F)C=O**

| product | barrier (kJ/mol) |
|---|---|
| C=CC=O.N=C(F)C=O | 145 |
| C=C(C=O)O/C=C(\N)F | 156 |
| C=C(C=O)O/C=C(/N)F | 165 |
| C=C=COC(=N)C=O.F | 166 |
| CC1=COC(N)(F)C1=O | 241 |
| C=C=C=O.N/C(F)=C/O | 262 |
| C=C=COC(=N)F.[C-]#[O+].[H][H] | 324 |